Computed reactant, transition state and product (gas phase, electronic energies; from a machine-learned potential, ±0.03 eV)

O=C1CCN1NS → OC12CCN1NS2

Start (Å)
O -2.1 0.7 -0.7
C -1.3 0.3 -0.0
C -0.8 0.7 1.4
C 0.5 -0.1 1.1
N -0.2 -0.5 -0.1
N 0.3 -1.0 -1.4
S 1.5 0.1 -2.1
H -0.6 1.8 1.5
H -1.4 0.4 2.2
H 0.7 -0.9 1.8
H 1.4 0.5 0.9
H 0.7 -1.9 -1.3
H 0.7 0.6 -3.0

Saddle point (Å), 2.04 eV above the start
O -1.7 0.7 -1.1
C -0.8 0.4 -0.3
C -0.6 0.8 1.1
C 0.5 -0.3 1.1
N -0.1 -0.8 -0.2
N 0.7 -1.1 -1.3
S 1.1 0.6 -1.9
H -0.2 1.8 1.3
H -1.5 0.6 1.7
H 0.4 -1.1 1.9
H 1.5 0.1 1.0
H 1.5 -1.5 -1.0
H -1.4 0.6 -2.0

Product (Å), +1.22 eV from the start
O -1.8 0.7 -1.0
C -0.6 0.5 -0.5
C -0.4 0.9 1.0
C 0.4 -0.4 1.1
N -0.1 -0.9 -0.2
N 0.8 -1.0 -1.3
S 0.8 0.7 -1.6
H 0.1 1.8 1.2
H -1.4 0.8 1.5
H 0.2 -1.1 1.9
H 1.5 -0.2 1.0
H 1.7 -1.3 -0.9
H -1.9 0.4 -1.9

Changing bonds at start, saddle and product (Å; atoms numbered as listed): S7–H13 1.34, 2.46, 2.72; O1–H13 3.61, 0.98, 0.96; C2–S7 3.47, 2.44, 1.85


CC1=CCC1/C(F)=C\O → C=C/C(C)=C/C(F)=C\O (ring opening)

Start (Å)
C 1.8 0.7 1.2
C 0.5 0.9 0.5
C -0.3 2.0 0.5
C -1.3 1.2 -0.5
C -0.3 0.1 -0.5
C -0.7 -1.2 0.1
F -1.4 -1.1 1.3
C -0.6 -2.5 -0.5
O -0.0 -2.8 -1.7
H 2.6 0.5 0.5
H 1.7 -0.2 1.9
H 2.1 1.5 1.9
H -0.4 2.9 0.9
H -1.4 1.7 -1.5
H -2.3 1.0 -0.1
H 0.3 -0.1 -1.4
H -1.0 -3.3 0.0
H 0.3 -2.0 -2.1

Saddle point (Å), 1.32 eV above the start
C 1.4 0.7 1.6
C 0.4 0.9 0.5
C -0.3 2.0 0.2
C -1.4 1.5 -0.6
C -0.1 -0.1 -0.4
C -0.3 -1.5 0.1
F -0.6 -1.7 1.4
C -0.4 -2.6 -0.7
O -0.1 -2.6 -2.0
H 2.3 0.3 1.3
H 1.0 0.0 2.4
H 1.6 1.7 2.1
H 0.0 3.0 0.3
H -1.8 2.1 -1.5
H -2.1 0.9 -0.1
H 0.2 0.0 -1.4
H -0.6 -3.6 -0.3
H 0.2 -1.8 -2.4

Product (Å), -0.35 eV from the start
C 0.8 0.8 1.8
C 0.1 0.7 0.5
C -0.5 2.0 -0.0
C -1.6 2.1 -0.7
C -0.1 -0.4 -0.3
C 0.3 -1.8 0.1
F 0.4 -2.1 1.4
C 0.5 -2.8 -0.7
O 0.4 -2.7 -2.1
H 1.4 -0.1 2.0
H 0.0 0.9 2.6
H 1.4 1.7 1.8
H 0.1 2.9 0.2
H -2.0 3.0 -1.1
H -2.2 1.2 -0.9
H -0.5 -0.3 -1.2
H 0.7 -3.8 -0.4
H 0.4 -1.8 -2.4

Bond lengths, start to saddle to product (Å; atoms in order): C4–C5 1.57, 2.16, 2.99


CC1=C(C(=O)C(=O)Cl)C1 → CC1=CC/1=C(\O)C(=O)Cl ([1,5] hydrogen shift)

Start (Å)
C -0.2 0.0 2.0
C -0.6 -0.3 0.6
C -0.3 -0.2 -0.7
C 0.5 0.2 -1.7
O 0.3 -0.0 -2.9
C 1.7 1.1 -1.3
O 2.0 1.3 -0.2
Cl 2.7 1.7 -2.6
C -1.6 -1.0 -0.3
H 0.7 0.6 2.1
H -0.1 -0.9 2.6
H -1.1 0.6 2.4
H -2.5 -0.6 -0.5
H -1.5 -2.1 -0.3

Saddle point (Å), 2.63 eV above the start
C -0.6 -0.0 2.2
C -0.5 -0.3 0.8
C 0.3 -0.6 -0.3
C 0.7 0.1 -1.5
O -0.2 -0.0 -2.4
C 1.9 1.0 -1.5
O 2.7 1.0 -0.6
Cl 1.9 2.0 -2.9
C -1.2 -0.8 -0.3
H 0.3 0.4 2.6
H -0.9 -0.9 2.7
H -1.4 0.7 2.3
H -1.1 -0.3 -1.6
H -1.8 -1.8 -0.3

Product (Å), +0.14 eV from the start
C 0.1 -0.3 2.3
C -0.4 -0.7 1.0
C -0.4 -0.5 -0.4
C -0.0 0.3 -1.5
O -0.4 -0.0 -2.8
C 0.9 1.4 -1.2
O 1.3 1.7 -0.1
Cl 1.3 2.3 -2.7
C -1.1 -1.5 0.2
H 1.2 -0.3 2.2
H -0.3 -1.0 3.1
H -0.2 0.7 2.5
H -0.0 0.6 -3.3
H -1.8 -2.4 0.1

Changing bonds at start, saddle and product (Å; atoms numbered as listed): C9–H13 1.08, 1.40, 4.27; O5–H13 3.82, 1.28, 0.96